Easiest reactions found, calculated (gas phase, electronic energies; products apart; closed-shell steps only; from a machine-learned potential, ±3 kJ/mol)

reactant: CCC1=C(S)C(=O)OC(C)C1
product: CC[C@]12C[C@H](C)O[C@@]1(O)C2=S
barrier: 213 kJ/mol
reaction energy: 209 kJ/mol

reactant: CCC1=C(S)C(=O)OC(C)C1
product: CC[C@]12C[C@@H](C)O[C@@]1(O)C2=S
barrier: 228 kJ/mol
reaction energy: 216 kJ/mol

reactant: CCC1=C(S)C(=O)OC(C)C1
product: CC[C@H]1C[C@@H](C)OC(=O)C1=S
barrier: 251 kJ/mol
reaction energy: 44 kJ/mol

reactant: CCC1=C(S)C(=O)OC(C)C1
product: C=CC/C(CC)=C(/S)C(=O)O
barrier: 266 kJ/mol
reaction energy: 72 kJ/mol

reactant: CCC1=C(S)C(=O)OC(C)C1
product: C.C=C1CC(C)OC(=O)C1=S
barrier: 301 kJ/mol
reaction energy: 120 kJ/mol

reactant: CCC1=C(S)C(=O)OC(C)C1
product: CCC(CC(C)=O)C(S)=C=O
barrier: 304 kJ/mol
reaction energy: 103 kJ/mol

reactant: CCC1=C(S)C(=O)OC(C)C1
product: CC/C(=C/C(C)O)C(S)=C=O
barrier: 316 kJ/mol
reaction energy: 170 kJ/mol

reactant: CCC1=C(S)C(=O)OC(C)C1
product: C/C=C1/CC(C)OC(O)=C1S
barrier: 420 kJ/mol
reaction energy: 82 kJ/mol

reactant: CCC1=C(S)C(=O)OC(C)C1
product: CC1CC2(CC2)C(S)=C(O)O1
barrier: 454 kJ/mol
reaction energy: 116 kJ/mol

reactant: C/C=C1\CCNC(=C=S)C1
product: C/C=C1/C=C(C=S)NCC1
barrier: 251 kJ/mol
reaction energy: -93 kJ/mol

reactant: C/C=C1\CCNC(=C=S)C1
product: C=C[C@]12CCN[C@@]1(C=S)C2
barrier: 270 kJ/mol
reaction energy: 24 kJ/mol

reactant: C/C=C1\CCNC(=C=S)C1
product: C=C/C(=C\C)CC(=N)C=S
barrier: 278 kJ/mol
reaction energy: 5 kJ/mol